Loss of ketene, calculated (gas phase, electronic energies; products apart; closed-shell steps only; machine-learned potential)

(reaction energy, barrier; kcal/mol)
C#COC[C@H](O)[Si@H](C)O | C=C(O)[SiH](C)O.C=C=O | -22.7 ± 0.6 | 30.2 ± 0.6
C=C=C(O)C(C=C)SC(=C)O | C=C=O.C=C[C@H]1S[C@]1(O)C=C | -4.5 ± 0.8 | 31.2 ± 0.8
C#CO[C@]1(C)C[C@@]1(N)O | C=C=O.CC1=CC1(N)O | 1.5 ± 0.6 | 39.3 ± 0.6
C#CO[C@]1(C)C[C@@]1(N)O | C=C1CC1(N)O.C=C=O | -2.5 ± 0.6 | 40.0 ± 0.6
C=COC(C)/C(C)=C/O | C/C=C(/C)CO.C=C=O | 11.0 ± 0.4 | 49.9 ± 0.4
CCN(C(C)=O)N(C)C | C=C=O.CCNN(C)C | 43.4 ± 0.6 | 73.3 ± 0.6
CC(=O)OC1CCCO1 | C=C=O.OC1CCCO1 | 37.3 ± 0.4 | 76.9 ± 0.4
O=C(O)CC1CCCO1 | C=C=O.OC1CCCO1 | 40.2 ± 0.4 | 83.1 ± 0.4
CC(=O)CC1CCCO1 | C=C=O.CC1CCCO1 | 27.9 ± 0.4 | 89.9 ± 0.4